Calculated reactions, lowest barriers found (gas phase, electronic energies; relative to the pair in contact; products in contact; from a machine-learned potential, ±0.6 kcal/mol)

reaction, reaction energy, barrier (kcal/mol)
C#CCCCCl.C[O-]>>CO.[CH-]=C=CCCCl  +1.7  5.8
C#CCCCCl.C[O-]>>CO/C=[C-]\CCCCl  +5.8  20.0